Calculated reaction energies (gas phase, no zero-point energy; products apart; closed-shell steps only; ±2 kJ/mol)

{"reactant": "C#CCC(N)(O)O", "reactions_kj_mol": [{"product": "C#CCC(=O)O.N", "reaction_energy": 0, "type": "loss of ammonia"}, {"product": "C#CCC(N)=O.O", "reaction_energy": -15, "type": "loss of water"}, {"product": "C=C=C.NC(=O)O", "reaction_energy": -35}, {"product": "C#CCC(=N)O.O", "reaction_energy": 34, "type": "loss of water"}, {"product": "C=C=C.N=C(O)O", "reaction_energy": 43}]}
{"reactant": "SC1=CCCCS1", "reactions_kj_mol": [{"product": "[S-]C1=CCCC[SH+]1", "reaction_energy": 159, "type": "[1,3] hydrogen shift"}, {"product": "S=C1CCCCS1", "reaction_energy": -20, "type": "[1,3] hydrogen shift"}, {"product": "C=C.C=CC(=S)S", "reaction_energy": 162, "type": "retro-[4+2] cycloaddition"}, {"product": "S=C1C=CCCS1.[H][H]", "reaction_energy": 107, "type": "loss of hydrogen"}, {"product": "C=CCCC(=S)S", "reaction_energy": 60}, {"product": "C=CCC=C(S)S", "reaction_energy": 94}, {"product": "SSC1=CCCC1", "reaction_energy": -1}]}
{"reactant": "CC(=S)/C(=C\\P)OCS", "reactions_kj_mol": [{"product": "C=S.CC(=S)C(=O)CP", "reaction_energy": 38}, {"product": "C=S.CC(=S)/C(O)=C\\P", "reaction_energy": 56}]}
{"reactant": "CC(=S)CC(O)(O)C=C=S", "reactions_kj_mol": [{"product": "C=C(C)S.O=C(O)C=C=S", "reaction_energy": 4}, {"product": "CC(=S)CC(=O)C=C=S.O", "reaction_energy": 20, "type": "loss of water"}, {"product": "C=C1CC(O)(O)CC(=S)S1", "reaction_energy": -100}, {"product": "C=C1CC(O)(O)C(C=S)S1", "reaction_energy": -59}, {"product": "OC1(O)C=C(S)CC(=S)C1", "reaction_energy": -83}, {"product": "CC(=S)CC(O)(O)C#CS", "reaction_energy": 69}]}
{"reactant": "CC/C=C1/CCOC1C", "reactions_kj_mol": [{"product": "C/C=C(/CC=O)CCC", "reaction_energy": 1}]}
{"reactant": "CC[Si@H]1C=C(C)[C@H](Cl)C1", "reactions_kj_mol": [{"product": "CC[SiH]1C=CC(C)=C1.Cl", "reaction_energy": 76, "type": "loss of hydrogen chloride"}, {"product": "CC[Si@@H]1CC=C(C)[C@H]1Cl", "reaction_energy": 10, "type": "[1,3] shift of a group"}, {"product": "CC[Si@@H]1C=C[C@@](C)(Cl)C1", "reaction_energy": 5}, {"product": "CC.CC1=C[SiH]=CC1Cl", "reaction_energy": 217, "type": "loss of ethane"}, {"product": "C[C@]12CC[Si@H](C[C@H]1Cl)C2", "reaction_energy": -25}]}